Lowest calculated barriers found (electronic energies, gas phase; reactants and products apart; closed-shell steps only; from a machine-learned potential, ±3 kJ/mol)

# C1=C(C2CC2)C1.OC1=C(Cl)SC1

| product | barrier (kJ/mol) | reaction energy (kJ/mol) |
|---|---|---|
| O=C1CSC1(Cl)C1(C2CC2)CC1 | 56 | -267 |

# CSC(C)(S)C(=O)C#CO

| product | barrier (kJ/mol) | reaction energy (kJ/mol) |
|---|---|---|
| CSC(C)(S)C(O)=C=C=O | 148 | -62 |
| CC(=S)C(=O)C#CO.CS | 162 | 90 |
| CSC(C)=S.O=C=C=CO | 176 | -11 |
| CS[C@]1(C)S[C@H]([C]O)C1=O | 184 | 51 |
| C/C(S)=C(/O)C#CO.C=S | 190 | 139 |
| C=C(S)SC.O=C=C=CO | 211 | 41 |
| CSC(C)(S)C(=O)C=C=O | 263 | -148 |

# COC1=C2CCC(=N2)[SiH2]CS1

| product | barrier (kJ/mol) | reaction energy (kJ/mol) |
|---|---|---|
| COC1SC[SiH2]C2=CCC1=N2 | 239 | 14 |
| CO/C=C1/CCC([SiH2]C=S)=N1 | 289 | -49 |